Computed reactions and their energies (gas phase, electronic energies; products apart; closed-shell steps only; machine-learned potential, ±0.8 kcal/mol)

B[C@]1(C#C)C[C@H]1OC(=C)ON

| product | reaction energy (kcal/mol) | kind |
|---|---|---|
| BC1(C#C)C=C1.CC(=O)ON | 12.7 |  |
| BC(C#C)C(=C)OC(=C)ON | -4.4 |  |
| C#CC1(OC(=C)ON)BCC1 | 1.3 |  |